Isomers, calculated energies in kcal/mol (gas phase, electronic energies; best shapes found; ±0.7 kcal/mol)

C[C@H]1[SiH2]OC[C@@](C)(F)[C@H]1S  0.0
C[C@H]1[SiH2]C[C@@](F)(CO)[C@H]1S  25.5
C[C@H](C=S)[SiH2]C[C@@H](F)CO  39.1
CC[SiH2]CC(F)(C=S)CO  43.2